Lowest calculated barriers found (electronic energies, gas phase; closed-shell steps only; machine-learned potential, ±0.6 kcal/mol)

From C[C@@H]1C(=O)ON[C@@H]1C
1. CC1C(=O)[NH+]([O-])C1C; activation energy 51.0 kcal/mol, energy change 46.3 kcal/mol  ([1,2] shift of a group)
2. CC(=C=O)C(C)NO; activation energy 80.5 kcal/mol, energy change 31.4 kcal/mol
3. CC1=C(O)ONC1C; activation energy 83.8 kcal/mol, energy change 23.3 kcal/mol  ([1,3] hydrogen shift)
4. C[C@@H]1[C@H](C)[C@]2(O)ON12; activation energy 90.1 kcal/mol, energy change 36.3 kcal/mol